Lowest calculated barriers found (gas phase, electronic energies; ±0.7 kcal/mol)

C=C1C(/N=N\C)=CCC1S
* C=N/N=C1\CCC(S)C1=C, Ea = 34.1 kcal/mol, reaction energy -15.7 kcal/mol